Isomers by computed energy, eV (gas phase, electronic energies; best shapes found; ±0.02 eV)

COC1(O)CN=C1C  0.00
COC1=CNC1(C)O  0.43
CO[C@]12CN[C@@]1(C)O2  0.82
CO[C]CNC(C)=O  1.01
COC1([O-])C[NH+]=C1C  1.19

---

CC/C=C/C(=O)N=[N+]=[N-]  0.00
CC/C=C/c1nnno1  0.56
CCC(C=C=O)N=[N+]=[N-]  0.77
CCC=C=C(O)N=[N+]=[N-]  1.70